Calculated reactions, lowest barriers found (gas phase, no zero-point energy; products apart; closed-shell steps only; from a machine-learned potential)

reaction, barrier, reaction energy (kJ/mol)
C[SiH2]C(N)=O>>C[SiH2]C(=N)O  182 ± 1  41 ± 1
C[SiH2]C(N)=O>>C[SiH2]N.[C-]#[O+]  190 ± 2  -16 ± 2
C[SiH2]C(N)=O>>C/[SiH]=C(\N)O  238 ± 2  167 ± 2
C[SiH2]C(N)=O>>C[SiH]1NC1=O.[H][H]  325 ± 1  163 ± 1
C[SiH2]C(N)=O>>C[SiH3].N=C=O  330 ± 2  70 ± 2
CC[SiH2]F>>C=C.F[SiH3]  306 ± 1  146 ± 1
CC[SiH2]F>>C/C=[SiH]\F.[H][H]  364 ± 1  254 ± 1
CC[SiH2]F>>C/C=[SiH]/F.[H][H]  365 ± 1  256 ± 1
CC[SiH2]F>>C1C[SiH2]1.F  366 ± 1  308 ± 1
CC[SiH2]F>>CC=[SiH2].F  369 ± 1  350 ± 1
CC[SiH2]F>>F[SiH]1CC1.[H][H]  370 ± 2  203 ± 1
FC(F)(F)O[SiH2]Cc1ccc(C(F)(F)F)cc1>>F[SiH2]Cc1ccc(C(F)(F)F)cc1.O=C(F)F  147 ± 5  -2 ± 5
Clc1ccc([SiH2]Cc2ccco2)cc1>>Clc1ccc([SiH2]/C=C2/C=CCO2)cc1  373 ± 4  54 ± 4
CN(C)C[SiH2][SiH3]>>C[NH+](C)C[SiH-][SiH3]  200 ± 2  157 ± 2
CN(C)C[SiH2][SiH3]>>CN(C)C[SiH]=[SiH2].[H][H]  336 ± 2  221 ± 2
CN(C)C[SiH2][SiH3]>>CN1C[SiH2][SiH2]C1.[H][H]  349 ± 2  61 ± 2
CN(C)C[SiH2][SiH3]>>CN1C[SiH]([SiH3])C1.[H][H]  358 ± 2  125 ± 2
CN(C)C[SiH2][SiH3]>>CN1C[SiH2]C1.[SiH4]  363 ± 2  110 ± 2
C[SiH2]c1ccccc1>>C[SiH2]C1C=C=CC=C1  382 ± 2  313 ± 2
C[SiH2]c1ccccc1>>C[Si@H]1[C@H]2C=CC=C[C@H]21  401 ± 2  163 ± 3
Cc1ccc([SiH2]CP(C)C)cc1>>CC1=CCC2=CC1CP(C)C[SiH2]2  357 ± 4  140 ± 4
Cc1ccc(C[SiH2]C2CC2)cc1>>C=CC[SiH2]Cc1ccc(C)cc1  287 ± 9  -27 ± 4
Cc1ccc(C[SiH2]C2CC2)cc1>>CC1=C[C@H]2C(=CC1)C[SiH2][C@H]1C[C@@H]21  344 ± 4  56 ± 4
CC(=O)CC[SiH2]Cc1ccccc1>>C[C@H]1CC[Si@@H](Cc2ccccc2)O1  191 ± 4  -135 ± 4
CC(=O)CC[SiH2]Cc1ccccc1>>C=C(O)CC[SiH2]Cc1ccccc1  294 ± 4  54 ± 4
ClC[SiH2]Cc1ccc(Cl)cc1>>ClC[Si@H]1C[C@@]12C=C[C@H](Cl)C=C2  283 ± 3  185 ± 3
ClC[SiH2]Cc1ccc(Cl)cc1>>C=[SiH]Cc1ccc(Cl)cc1.Cl  335 ± 9  155 ± 3
ClC[SiH2]Cc1ccc(Cl)cc1>>ClC1=C[C@H]2C(=CC1)C[SiH2][C@@H]2Cl  375 ± 9  78 ± 3
ClC[SiH2]Cc1ccc(Cl)cc1>>ClC[SiH2]/C=C1\C=CC(Cl)=CC1  379 ± 4  135 ± 3
ClC[SiH2]Cc1ccc(Cl)cc1>>ClC[SiH2]C=C1C=CC(Cl)C=C1  420 ± 3  120 ± 3
ClC[SiH2]Cc1ccc(Cl)cc1>>ClC[SiH2]CC1=C=CC(Cl)=CC1  456 ± 3  318 ± 3
C=CC[SiH2]CCO>>C=C.C=CC[SiH2]O  161 ± 2  -35 ± 2
C=CC[SiH2]CCO>>C=CC.OCC=[SiH2]  243 ± 2  210 ± 2
C=CC[SiH2]CCO>>C1COCC[SiH2]C1  263 ± 2  -39 ± 2
C=CC[SiH2]CCO>>C=CC[SiH2]C=C.O  263 ± 2  52 ± 2
C=CC[SiH2]CCO>>C=CC[SiH2]C.C=O  373 ± 2  68 ± 2
C=CCC[SiH2]C(=C)C>>C=C1CCCCC[SiH2]1  186 ± 2  -65 ± 2
C=CCC[SiH2]C(=C)C>>C=CC.C=[SiH]C(=C)C  274 ± 2  171 ± 2
C=CCC[SiH2]C(=C)C>>C=C(C)[Si@H]1CC[C@@H]1C  292 ± 2  -28 ± 2
C=CCC[SiH2]C(=C)C>>C1C[C@H]2CC[C@H](C2)[SiH2]1  327 ± 2  -133 ± 2